Isomers by computed energy, kcal/mol (gas phase, no zero-point energy; best shapes found; ±0.6 kcal/mol)

CN(C)CSSCN  0.0
CN(C)CSCSN  10.9
CN(C)SCSCN  13.4
C[N+](C)(C[S-])SCN  39.5